Easiest reactions found, calculated (gas phase, electronic energies; relative to separate molecules; machine-learned potential, ±2 kJ/mol)

C#CC1(N)CO1.C=C1C=CC1F

| product | barrier (kJ/mol) | reaction energy (kJ/mol) |
|---|---|---|
| N[C@]1(C2=CCC3=C[C@H]2[C@H]3F)CO1 | 147 | -59 |
| C=C1C(F)=C[C@H]1/C=C/[C@@]1(N)CO1 | 160 | -188 |


CC1=CC=CN(C)O1

| product | barrier (kJ/mol) | reaction energy (kJ/mol) |
|---|---|---|
| C/N=C/C=C\C(C)=O | 40 | -154 |
| C/N=C\C=C/C(C)=O | 54 | -131 |


C=C=CCN.CBC

| product | barrier (kJ/mol) | reaction energy (kJ/mol) |
|---|---|---|
| CB(C)C/C=C/CN | 21 | -187 |
| C=C(BC)C(C)CN | 92 | -149 |